[1,3] hydrogen shift, calculated barrier and reaction energy (gas phase, no zero-point energy; closed-shell steps only; from a machine-learned potential)

(barrier, reaction energy; kcal/mol)
COC(C)N=S | CO/C(C)=N/S | 48.8 ± 2.0 | -28.1 ± 2.0
CCN/C=N/C(C)Cl | CC/N=C/NC(C)Cl | 52.0 ± 0.6 | 1.7 ± 0.6
CCOC1(C)CC(=O)NO1 | CCOC1(C)CC(O)=NO1 | 52.9 ± 0.7 | 4.0 ± 0.7
C/C=C(\N)C(=O)C(C)[SiH3] | C/C=C(N)/C(O)=C(\C)[SiH3] | 60.6 ± 0.6 | 11.6 ± 0.6
CNC(C)(C)C(C)CN | C[NH2+]C(C)(C)[C-](C)CN | 70.9 ± 0.6 | 59.3 ± 0.6
C=C=C(OC)C(C=O)CC | C=C=C(OC)/C(=C\O)CC | 71.9 ± 0.4 | 5.3 ± 0.4